Computed reactions and their energies (gas phase, no zero-point energy; products apart; closed-shell steps only; ±3 kJ/mol)

# C=N[C@H](C)[C@@H](C)N
→ C/C=N/C.CC=N: ΔE = 69 kJ/mol
→ C=CC(C)N=C.N: ΔE = 76 kJ/mol  (loss of ammonia)
→ C=NC(C)C(C)=N.[H][H]: ΔE = 118 kJ/mol  (loss of hydrogen)

# CCC(CN)C(=O)S
→ CCC(CN)C(O)=S: ΔE = 10 kJ/mol  ([1,3] hydrogen shift)
→ CC/C(CN)=C(/O)S: ΔE = 54 kJ/mol
→ C=C.NC/C=C(\O)S: ΔE = 167 kJ/mol  (loss of ethylene)
→ CCCCN.O=C=S: ΔE = -19 kJ/mol

# CC(C=O)/C(S)=C(\O)CCl
→ C=C(O)C(=S)C(C)C=O.Cl: ΔE = 49 kJ/mol  (loss of hydrogen chloride)
→ C[C@H]1C(=S)[C@](O)(CCl)[C@@H]1O: ΔE = 36 kJ/mol
→ C.O=C/C=C(/S)C(=O)CCl: ΔE = 64 kJ/mol  (loss of methane)

# C=C(CC)OC(=C)C(=N)F
→ C=C1OC(C)(CC)N=C1F: ΔE = -97 kJ/mol
→ CCC1=[O+][C-](C(=N)F)CC1: ΔE = 94 kJ/mol  (ring closure (ring of 5))
→ C=C=C(F)NCC(=O)CC: ΔE = 58 kJ/mol  ([3,3] sigmatropic shift)
→ C#CCC.C=C(O)C(=N)F: ΔE = 131 kJ/mol

# O=C=C=C1CNCOC1
→ C=C(C=C=O)CNC=O: ΔE = -141 kJ/mol
→ O=C=CC12COCN1C2: ΔE = -21 kJ/mol
→ C=NCC(=C=C=O)CO: ΔE = 35 kJ/mol
→ C=NCOCC#CC=O: ΔE = 90 kJ/mol
→ OC#CC1=CNCOC1: ΔE = 40 kJ/mol  ([1,5] hydrogen shift)

# C[C@]12C=N[C@H]1C=C=CO2
→ C#C/C=C/N=C\C(C)=O: ΔE = -133 kJ/mol
→ C/C1=C\N=C/C=C=CO1: ΔE = -7 kJ/mol  (ring opening)
→ C[C@]12C=N[C@H]1C=C2C=O: ΔE = -122 kJ/mol  ([1,3] shift of a group)

# C[C@H](NCN)S[C@H]1CO1
→ C/C=N/CN.SC1CO1: ΔE = 84 kJ/mol
→ CC(NCN)SCC=O: ΔE = -80 kJ/mol
→ C=N.C[C@H](N)S[C@H]1CO1: ΔE = 81 kJ/mol

# C=CC/C(C)=C/NC
→ C/N=C/[C@]1(C)C[C@H]1C: ΔE = -9 kJ/mol
→ C=C/C=C(\C)CNC: ΔE = 1 kJ/mol  ([1,3] hydrogen shift)
→ C#C.C=C(C)CNC: ΔE = 176 kJ/mol  (loss of acetylene)
→ CN[C@H]1C=CC[C@@H]1C: ΔE = -59 kJ/mol